Calculated relative energies of isomers, kJ/mol (electronic energies, gas phase; best shapes found; ±3 kJ/mol)

CC1(C)NCOC(F)N1  0
CC(C)=NCOC(N)F  41
C=C(C)NC(F)OCN  49
CC(C)(/N=C/F)NCO  51
CC(C)=NC(F)OCN  52